Substitution at oxygen: 10 computed examples (gas phase, electronic energies; relative to separate molecules; closed-shell steps only; from a machine-learned potential, ±0.6 kcal/mol)

barrier in kcal/mol
C=[O+][O-].CCBr | C=O.CC[Br+][O-] | 15.2
C=[O+][O-].CC(Br)C1CC1 | C=O.CC([Br+][O-])C1CC1 | 17.9
C#[N+][O-].CSCCBr | C#N.CS(=O)CCBr | 48.6
C#[N+][O-].CC(S)Br | C#N.CC(Br)[SH]=O | 48.7
C=[N+](C)[O-].SCCBr | C=NC.O=[SH]CCBr | 49.1
C#[N+][O-].CC(Br)CN | C#N.CC(Br)C[NH2+][O-] | 52.8
C=[N+](C)[O-].NCCCBr | C=NC.[O-][NH2+]CCCBr | 54.9
CC(Br)[N+](=O)[O-].S | CC(Br)N=O.O=[SH2] | 70.4
C#[N+][O-].CC(Br)OC(F)(F)F | C#N.CC(Br)[O+]([O-])C(F)(F)F | 73.1
CCBr.O=[N+]([O-])O | CC[Br+][O-].O=NO | 75.0